Calculated reactions (electronic energies, gas phase; closed-shell steps only)

CC[C@H](O)[C@H:1]([SH:2])[C:3](C)(C)CC → CCC(O)[CH:1]=[S:2].CC[CH:3](C)C (fragmentation): broken C1-C3, S2-H4; formed C3-H4; Ea = 73 ± 1 kcal/mol

CCC(C)(C)[C@@H:3](S)[C@H:1](CC)[OH:2] → CCC(C)(C)[CH2:3]S.CC[CH:1]=[O:2] (fragmentation): broken C1-C3, O2-H4; formed C3-H4; Ea = 98 ± 1 kcal/mol

CCC(C)(C)[C@H:2]([C@@H:1](O)CC)[SH:3] → CCC(C)(C)[CH:2]=[S:3].CC[CH2:1]O (fragmentation): broken C1-C2, S3-H4; formed C1-H4; Ea = 104 ± 1 kcal/mol

CC[C@H](O)[C@H:1](S)C(C)(C)[CH2:2][CH3:3] → CC[C@H](O)[C@:1]1(S)C(C)(C)[CH2:2]1.[CH4:3] (loss of methane): broken C1-H4, C2-C3; formed C1-C2, C3-H4; Ea = 108 ± 2 kcal/mol

CC[C@H](O)[C@H](S)[C:1](C)([CH3:2])[CH2:3]C → CC[C@H](O)[C@H](S)[C:1](C)=[CH2:2].C[CH3:3] (loss of ethane): broken C1-C3, C2-H4; formed C3-H4; Ea = 115 ± 1 kcal/mol